Calculated reaction path (gas phase, electronic energies; ±0.6 kcal/mol)

COC(=C=NN)NCON → CO/C(C#N)=N\CON.N (loss of ammonia)

Reactant (Å):
C -2.175 1.310 0.715
O -1.331 1.268 -0.423
C -0.519 0.180 -0.467
C -0.625 -0.873 0.320
N -0.507 -1.785 1.159
N -1.079 -3.030 0.868
N 0.431 0.279 -1.497
C 1.431 1.296 -1.286
O 2.088 1.212 -0.033
N 2.745 -0.064 0.028
H -2.742 2.231 0.643
H -1.585 1.298 1.632
H -2.856 0.456 0.717
H -1.325 -3.471 1.742
H -1.890 -2.944 0.265
H 0.872 -0.616 -1.651
H 2.154 1.213 -2.095
H 0.963 2.276 -1.280
H 2.261 -0.561 0.772
H 3.664 0.164 0.390

Transition state (Å), 27.1 kcal/mol above it:
C -2.182 1.741 1.313
O -1.104 1.395 0.425
C -0.702 0.142 0.407
C -1.196 -0.836 1.357
N -1.123 -2.070 1.260
N -0.391 -2.691 -0.341
N 0.243 -0.192 -0.428
C 0.949 0.735 -1.287
O 2.102 1.248 -0.677
N 3.068 0.185 -0.597
H -2.140 2.821 1.398
H -2.043 1.252 2.271
H -3.127 1.432 0.874
H -0.043 -3.546 0.073
H -1.246 -2.946 -0.826
H 0.286 -1.269 -0.521
H 1.206 0.200 -2.198
H 0.325 1.599 -1.495
H 3.167 0.008 0.397
H 3.927 0.636 -0.889

Product (Å), at -38.0 kcal/mol:
C -2.172 1.937 1.456
O -1.161 1.578 0.504
C -0.783 0.292 0.430
C -1.517 -0.659 1.249
N -2.124 -1.392 1.907
N 0.151 -3.186 -1.531
N 0.146 -0.156 -0.303
C 0.901 0.811 -1.101
O 1.994 1.294 -0.368
N 2.985 0.253 -0.297
H -2.310 3.003 1.333
H -1.837 1.718 2.467
H -3.104 1.413 1.251
H 0.898 -3.811 -1.261
H -0.705 -3.589 -1.174
H 0.293 -2.316 -1.028
H 1.244 0.294 -1.993
H 0.311 1.690 -1.352
H 2.910 -0.109 0.650
H 3.853 0.778 -0.327

Changing bonds at start, saddle and product (Å; atoms numbered as listed): N5–N6 1.40, 1.87, 4.49; N7–H16 1.01, 1.08, 2.28; N6–H16 4.00, 1.58, 1.01


C[C@H]1N[C@@H]2CN2[C@@H]1P → CC1C=NC=CN1.P

Reactant (Å):
C 0.087 0.245 2.130
C 0.223 0.426 0.634
N 1.580 0.115 0.163
C 1.421 -0.376 -1.177
C 0.578 0.407 -2.091
N 0.027 -0.812 -1.447
C -0.691 -0.505 -0.201
P -2.337 0.262 -0.582
H -0.925 0.485 2.454
H 0.296 -0.788 2.412
H 0.778 0.898 2.661
H 0.009 1.468 0.386
H 1.956 -0.638 0.732
H 2.221 -1.000 -1.544
H 0.216 1.371 -1.759
H 0.713 0.312 -3.157
H -0.816 -1.451 0.329
H -2.997 -0.919 -0.980
H -2.843 0.206 0.739

Transition state (Å), 50.8 kcal/mol above it:
C 0.143 0.066 2.108
C 0.297 0.236 0.613
N 1.680 -0.006 0.189
C 1.849 -0.145 -1.164
C 0.624 0.024 -1.987
N -0.339 -0.939 -1.441
C -0.569 -0.731 -0.193
P -2.764 1.137 -0.522
H -0.885 0.268 2.404
H 0.384 -0.955 2.407
H 0.797 0.751 2.645
H 0.060 1.261 0.331
H 2.190 -0.658 0.768
H 2.698 -0.714 -1.509
H 0.195 1.036 -1.918
H 0.818 -0.198 -3.031
H -1.211 -1.429 0.340
H -3.455 0.059 -1.121
H -3.013 0.639 0.784

Product (Å), at -0.7 kcal/mol:
C 0.106 -0.418 2.286
C 0.262 -0.174 0.800
N 1.581 -0.569 0.337
C 1.736 -0.524 -1.034
C 0.671 -0.755 -1.830
N -0.539 -1.200 -1.278
C -0.710 -0.986 -0.028
P -2.217 2.402 -1.518
H -0.901 -0.151 2.606
H 0.280 -1.468 2.517
H 0.809 0.187 2.858
H 0.080 0.892 0.580
H 2.350 -0.223 0.883
H 2.734 -0.394 -1.423
H -0.887 1.943 -1.647
H 0.756 -0.777 -2.903
H -1.599 -1.386 0.449
H -2.764 1.138 -1.825
H -2.247 2.169 -0.125

Changing bonds at start, saddle and product (Å; atoms numbered as listed): C4–N6 1.49, 2.34, 2.39; C5–H15 1.08, 1.10, 3.12; C7–P8 1.85, 2.90, 4.00; P8–H15 3.02, 3.27, 1.41


CS(=O)C1CN=NN1 → C[SH]=O.c1c[nH]nn1

Reactant (Å):
C 0.198 -0.239 -1.600
N -1.129 -0.359 -2.254
N -1.941 0.402 -1.701
N -1.348 1.149 -0.686
C -0.117 0.497 -0.311
S -0.480 -0.656 1.081
C 1.210 -0.750 1.673
O -1.249 0.165 2.049
H 0.627 -1.231 -1.469
H 0.845 0.343 -2.256
H -1.999 1.352 0.063
H 0.632 1.211 0.024
H 1.217 -1.406 2.538
H 1.841 -1.166 0.887
H 1.537 0.250 1.953

Transition state (Å), 42.9 kcal/mol above it:
C 0.013 -0.302 -1.287
N -1.115 -0.497 -2.145
N -1.955 0.437 -1.960
N -1.420 1.353 -1.108
C -0.201 0.975 -0.662
S -0.441 -0.731 1.362
C 1.369 -0.604 1.494
O -0.833 -1.313 2.668
H -0.177 -1.161 -0.362
H 0.973 -0.610 -1.684
H -1.984 2.132 -0.821
H 0.459 1.647 -0.149
H 1.733 -1.592 1.770
H 1.841 -0.272 0.573
H 1.579 0.097 2.299

Product (Å), at -1.1 kcal/mol:
C 1.623 1.146 -1.663
N 0.931 0.055 -1.236
N -0.237 0.438 -0.805
N -0.297 1.767 -0.954
C 0.841 2.257 -1.486
S -1.527 -0.994 1.705
C -0.094 -2.049 1.444
O -2.398 -1.666 2.700
H -2.018 -1.268 0.461
H 2.617 1.061 -2.060
H -1.123 2.257 -0.659
H 0.993 3.302 -1.681
H -0.442 -3.066 1.281
H 0.475 -1.680 0.593
H 0.497 -2.000 2.354

Changing bonds at start, saddle and product (Å; atoms numbered as listed): C1–H9 1.09, 1.28, 4.86; C5–S6 1.85, 2.66, 5.13; S6–H9 2.84, 1.80, 1.37